[R]C1=CC(=O)NC1=O with cyclopentadiene ([4+2] cycloaddition): computed barriers against R (gas phase, no zero-point energy; relative to separate molecules; lowest routes found; machine-learned potential, ±4 kJ/mol)

R = methylsulfinyl: C1=CCC=C1.CS(=O)C1=CC(=O)NC1=O → CS(=O)C12C(=O)NC(=O)C1C1C=CC2C1

barrier, kJ/mol
C#CCC1=CC(=O)NC1=O.C1=CCC=C1 → C#CC[C@]12C(=O)NC(=O)[C@H]1[C@@H]1C=C[C@H]2C1: 57
C1=CCC=C1.O=C1C=C(O)C(=O)N1 → O=C1NC(=O)[C@]2(O)[C@H]3C=C[C@H](C3)[C@H]12: 92
C1=CCC=C1.CS(=O)C1=CC(=O)NC1=O → CS(=O)C12C(=O)NC(=O)C1C1C=CC2C1: 24
C1=CCC=C1.O=C1C=CC(=O)N1 → O=C1NC(=O)[C@@H]2[C@H]1[C@@H]1C=C[C@H]2C1: 35
C1=CCC=C1.N#CCC1=CC(=O)NC1=O → N#CC[C@]12C(=O)NC(=O)[C@H]1[C@@H]1C=C[C@H]2C1: 53